Calculated start, saddle point and product (gas phase, no zero-point energy; machine-learned potential, ±0.6 kcal/mol)

BN1CC(=O)OCO1 → O=CCN1BOCO1

Reactant (Å):
B 1.972 -0.574 -0.361
N 0.599 -0.403 -0.358
C -0.424 -1.016 0.453
C -1.415 -0.008 1.000
O -2.166 -0.276 1.892
O -1.483 1.195 0.389
C -0.489 1.548 -0.574
O -0.025 0.452 -1.291
H 2.405 -1.336 0.439
H 2.618 0.040 -1.141
H -0.998 -1.733 -0.135
H 0.040 -1.533 1.287
H 0.334 2.038 -0.052
H -0.972 2.208 -1.285

Transition state (Å), 47.1 kcal/mol above it:
B 1.261 0.231 0.383
N 0.702 -0.752 -0.666
C -0.467 -1.262 0.022
C -0.610 -0.404 1.268
O -1.231 -0.188 2.211
O 0.136 1.231 0.377
C -0.326 1.309 -0.949
O 0.228 0.203 -1.657
H 1.001 -0.390 1.490
H 2.379 0.636 0.339
H -1.379 -1.231 -0.571
H -0.297 -2.274 0.390
H 0.018 2.223 -1.432
H -1.420 1.265 -0.943

Product (Å), at -15.4 kcal/mol:
B 1.103 0.779 0.261
N -0.048 0.052 -0.091
C -0.581 -1.242 0.206
C -0.445 -1.538 1.682
O -0.243 -2.646 2.109
O 1.285 1.786 -0.656
C 0.121 1.783 -1.460
O -0.421 0.478 -1.411
H -0.574 -0.674 2.355
H 1.791 0.588 1.200
H -1.650 -1.237 -0.023
H -0.110 -2.039 -0.371
H 0.362 2.005 -2.495
H -0.591 2.502 -1.042

Bond lengths, start to saddle to product (Å; atoms in order): B1-H9 1.19, 1.30, 3.05; C4-O6 1.35, 2.01, 4.42; B1-O6 3.95, 1.51, 1.37; C4-H9 4.08, 1.63, 1.10


CC(C)C1CCNC[SiH2]1 → C[SiH2]C(CC=N)C(C)C

Reactant (Å):
C 1.470 2.122 1.089
C 0.779 0.790 1.367
C -0.464 1.014 2.225
C 0.479 0.019 0.068
C -0.597 0.659 -0.824
C -0.794 -0.082 -2.143
N -1.359 -1.414 -1.947
C -0.387 -2.381 -1.424
Si 0.089 -1.803 0.297
H 1.739 2.618 2.022
H 2.381 1.979 0.506
H 0.817 2.797 0.535
H 1.476 0.178 1.950
H -1.156 1.703 1.738
H -0.997 0.085 2.420
H -0.186 1.452 3.185
H 1.409 0.011 -0.519
H -1.559 0.680 -0.307
H -0.327 1.694 -1.050
H -1.489 0.481 -2.766
H 0.169 -0.122 -2.679
H -1.730 -1.748 -2.826
H 0.508 -2.470 -2.062
H -0.852 -3.367 -1.384
H -1.041 -2.030 1.224
H 1.274 -2.531 0.810

Transition state (Å), 82.7 kcal/mol above it:
C 1.203 2.237 1.080
C 0.834 0.771 1.290
C -0.281 0.652 2.326
C 0.501 0.061 -0.040
C -0.654 0.722 -0.807
C -1.123 -0.032 -2.056
N -2.368 -0.694 -1.848
C 0.497 -2.698 -1.406
Si 0.315 -1.808 0.199
H 1.566 2.675 2.012
H 1.986 2.345 0.328
H 0.341 2.820 0.760
H 1.716 0.268 1.701
H -1.192 1.147 1.986
H -0.529 -0.386 2.545
H 0.021 1.127 3.260
H 1.399 0.142 -0.671
H -1.522 0.826 -0.156
H -0.353 1.730 -1.099
H -1.149 0.620 -2.937
H -0.376 -0.820 -2.314
H -2.730 -0.969 -2.764
H 1.463 -2.971 -1.815
H -0.351 -3.039 -1.987
H -0.975 -2.165 0.821
H 1.416 -2.225 1.100

Product (Å), at +2.6 kcal/mol:
C 1.196 2.279 1.011
C 0.810 0.820 1.228
C -0.214 0.705 2.354
C 0.331 0.139 -0.074
C -0.988 0.733 -0.606
C -1.270 0.317 -2.013
N -2.291 -0.382 -2.312
C 0.443 -2.665 -1.481
Si 0.237 -1.741 0.128
H 1.628 2.698 1.922
H 1.931 2.381 0.212
H 0.329 2.889 0.756
H 1.713 0.289 1.544
H -1.117 1.270 2.119
H -0.505 -0.329 2.540
H 0.195 1.108 3.281
H 1.108 0.325 -0.830
H -1.836 0.430 0.010
H -0.933 1.825 -0.589
H -0.541 0.643 -2.763
H -0.411 -2.506 -2.136
H -2.315 -0.568 -3.313
H 1.345 -2.345 -2.005
H 0.529 -3.734 -1.288
H -1.050 -2.114 0.755
H 1.326 -2.133 1.055

Changing bonds at start, saddle and product (Å; atoms numbered as listed): C6-H21 1.10, 1.12, 2.95; N7-C8 1.47, 3.52, 3.66; C8-H21 2.64, 2.26, 1.09